Calculated reactions, lowest barriers found (gas phase, electronic energies; relative to the pair in contact; products in contact; machine-learned potential, ±0.6 kcal/mol)

reaction, barrier, reaction energy (kcal/mol)
C#CCCN=C=S.C=[NH2+] -> C#CCCN(C#[S+])CN | 12.4 | 5.1
C#CCCN=C=S.C=[NH2+] -> C=C=CCN=C=S.C=[NH2+] | 41.9 | 3.4
C[O-].S=C=NCc1ccncc1 -> COCc1ccncc1.N#C[S-] | 7.5 | -45.5
COCN=C=S.C[O-] -> CO.CO/C=N\[C-]=S | 3.7 | 1.9
COCN=C=S.C[O-] -> COCOC.N#C[S-] | 12.7 | -45.3